Computed reactant, transition state and product (gas phase, electronic energies; ±0.8 kcal/mol)

C#CP1C[C@H](CC)S[C@@H](C)S1 → C=C=PSC(C)SC(=C)CC

24
reactant, positions in Å
C -2.56 -1.51 2.39
C -1.91 -1.82 1.42
P -1.16 -2.46 -0.05
C -1.06 -0.91 -1.05
C -0.74 0.41 -0.34
C -0.44 1.49 -1.38
C -0.38 2.89 -0.79
S 0.58 0.29 0.92
C 1.60 -1.03 0.26
C 2.93 -1.04 1.00
S 0.87 -2.71 0.43
H -3.11 -1.21 3.26
H -0.33 -1.12 -1.83
H -2.03 -0.80 -1.55
H -1.61 0.70 0.24
H -1.22 1.45 -2.14
H 0.50 1.25 -1.88
H -1.32 3.15 -0.31
H 0.42 2.97 -0.05
H -0.19 3.63 -1.57
H 1.77 -0.85 -0.80
H 3.54 -1.87 0.66
H 2.77 -1.14 2.07
H 3.47 -0.11 0.81

24
transition state, 47.9 kcal/mol above the reactant
C -2.17 -0.66 1.26
C -1.86 -1.89 1.00
P -0.98 -2.53 -0.33
C -0.62 -0.86 -1.37
C -0.37 0.34 -0.62
C -0.95 1.67 -1.04
C -1.06 2.69 0.08
S 1.03 0.40 0.42
C 1.86 -1.17 0.09
C 3.15 -1.17 0.92
S 0.99 -2.73 0.49
H -2.79 -0.21 2.03
H 0.25 -1.27 -1.88
H -1.45 -0.75 -2.07
H -1.62 0.07 0.55
H -1.93 1.48 -1.47
H -0.32 2.08 -1.84
H -1.70 2.32 0.89
H -0.09 2.92 0.51
H -1.49 3.62 -0.29
H 2.11 -1.19 -0.97
H 3.70 -2.09 0.74
H 2.91 -1.10 1.98
H 3.77 -0.32 0.64

24
product, 18.3 kcal/mol relative to the reactant
C -1.98 -0.45 2.74
C -1.55 -1.21 1.76
P -1.15 -2.14 0.47
C -0.16 -0.47 -2.21
C 0.05 0.53 -1.35
C -0.70 1.83 -1.43
C -1.78 1.95 -0.35
S 1.15 0.50 0.02
C 1.86 -1.15 -0.01
C 3.22 -1.10 0.65
S 0.91 -2.44 0.90
H -2.32 -0.88 3.67
H 0.32 -1.43 -2.15
H -0.87 -0.33 -3.02
H -1.99 0.63 2.64
H -1.15 1.90 -2.42
H 0.01 2.66 -1.34
H -2.49 1.13 -0.43
H -1.34 1.93 0.64
H -2.32 2.89 -0.46
H 1.96 -1.45 -1.05
H 3.65 -2.10 0.72
H 3.14 -0.69 1.66
H 3.90 -0.46 0.08

Changing bonds at start, saddle and product (Å; atoms numbered as listed): P3–C4 1.84, 2.00, 3.31; C5–H15 1.09, 1.73, 4.49; C1–H15 3.22, 1.16, 1.08